Lowest calculated barriers found (electronic energies, gas phase; relative to the pair in contact; products in contact; ±0.5 kcal/mol)

Start: C=C/C=C/C(C)=O.C=C[O-]

| product | reaction energy (kcal/mol) | barrier (kcal/mol) |
|---|---|---|
| C/C([O-])=C/C=C/CCC=O | -24 | 7 |
| C=C/[C-]=C/C(C)=O.C=CO | 20 | 21 |